Calculated relative energies of isomers, kcal/mol (electronic energies, gas phase; best shapes found; from a machine-learned potential, ±0.6 kcal/mol)

O=C(O)/C=C(/O)OB(O)O < O=C(O)C(B(O)O)C(=O)O < O=C(O)C(B(O)O)=C(O)O
0.0, 2.3, 6.9

CC(C)/C=C\C(=O)Cl < C=CC(C)CC(=O)Cl < C[C@H]1C(C(=O)Cl)[C@@H]1C < C[C@H]1C=C(Cl)O[C@@H]1C < CC1=C[C-](Cl)[OH+]C1C
0.0, 1.4, 2.9, 8.1, 77.8